Calculated reactions, lowest barriers found (gas phase, no zero-point energy; reactants and products apart; ±3 kJ/mol)

Reactant: C=CSSCC.OC=C1CCC1
Product: CCSSC(C)C1(C=O)CCC1
Reaction energy: -152 kJ/mol
Barrier: 121 kJ/mol

Reactant: O=C(O)CCCOP(=O)(O)O
Product: OC1=CCCOP(O)(O)(O)O1
Reaction energy: 184 kJ/mol
Barrier: 209 kJ/mol

Reactant: O=C(O)CCCOP(=O)(O)O
Product: O=C(O)CCCOP(=O)([O-])[OH2+]
Reaction energy: 122 kJ/mol
Barrier: 212 kJ/mol

Reactant: O=C(O)CCCOP(=O)(O)O
Product: C=CCC(=O)O.O=P(O)(O)O
Reaction energy: 83 kJ/mol
Barrier: 214 kJ/mol

Reactant: O=C(O)CCCOP(=O)(O)O
Product: CCCOP(=O)(O)O.O=C=O
Reaction energy: -4 kJ/mol
Barrier: 342 kJ/mol